Calculated reactions (gas phase, electronic energies; relative to separate molecules; products apart, ions in contact; closed-shell steps only)

reactant: C[C:1]#[C:2]C(=S)/[C:3](C)=C/[CH2:4]N
product: C/[CH:1]=[C:2]1\C(=S)[C:3]1(C)/C=[CH:4]\N
bonds: broken C4-H5; formed C1-H5, C2-C3
barrier: 64.5 ± 0.7 kcal/mol
reaction energy: 9.7 ± 0.7 kcal/mol

reactant: C/C(=C\CN)C([C:3]#[C:2][CH3:1])=[S:4]
product: C/C(=C\CN)C1=[C:3]([CH:2]=[CH2:1])[S:4]1
bonds: broken C1-H5; formed C2-H5, C3-S4
barrier: 73.2 ± 0.7 kcal/mol
reaction energy: 12.7 ± 0.7 kcal/mol

reactant: O=[C:1]([Cl:2])[C:3]1(F)CCC[CH2:4]1
product: F[C:3]1=[CH:4]CCC1.[ClH:2].[O+]#[C-:1]
bonds: broken C1-Cl2, C1-C3, C4-H5; formed Cl2-H5
barrier: 62.5 ± 0.7 kcal/mol
reaction energy: 28.0 ± 0.7 kcal/mol

reactant: O=C(Cl)[C:1]1([F:2])CCC[CH2:3]1
product: O=C(Cl)[C:1]1=[CH:3]CCC1.[FH:2]
bonds: broken C1-F2, C3-H4; formed F2-H4
barrier: 64.0 ± 0.6 kcal/mol
reaction energy: 8.3 ± 0.6 kcal/mol

reactant: F[C:2]1(C(Cl)=[O:1])CC[CH2:3][CH2:4]1
product: F/[C:2](CC[CH:3]=[CH2:4])=C(\Cl)[OH:1]
bonds: broken C2-C4, C3-H5; formed O1-H5
barrier: 75.3 ± 0.6 kcal/mol
reaction energy: 39.5 ± 0.6 kcal/mol

reactant: O=[C:1]([Cl:2])[C:3]1(F)CCC[CH2:4]1
product: O=[C:1]=[C:3](F)CCC[CH2:4][Cl:2]
bonds: broken C1-Cl2, C3-C4; formed Cl2-C4
barrier: 91.2 ± 0.6 kcal/mol
reaction energy: 40.9 ± 0.6 kcal/mol

reactant: F[C:2]1(C(Cl)=[O:1])CCC[CH2:3]1
product: F[C:2]1=C(Cl)[O:1][CH2:3]CCC1
bonds: broken C2-C3; formed O1-C3
barrier: 95.0 ± 2.1 kcal/mol
reaction energy: 29.0 ± 0.6 kcal/mol

reactant: FC1(Cl)C[CH:3]=[CH:2]1.N[NH:1]CCNO
product: N[N:1](CCNO)[C@@H:3]1C[C@](F)(Cl)[CH2:2]1
bonds: broken N1-H4; formed N1-C3, H4-C2
barrier: 36.9 ± 0.8 kcal/mol
reaction energy: -31.8 ± 0.8 kcal/mol

reactant: FC1(Cl)C[CH:3]=[CH:2]1.N[NH:1]CCNO
product: N[N:1](CCNO)[C@@H:2]1[C@@](F)(Cl)C[CH2:3]1
bonds: broken N1-H4; formed N1-C2, H4-C3
barrier: 77.1 ± 0.8 kcal/mol
reaction energy: -28.1 ± 0.8 kcal/mol

reactant: C=C(C)O/C(=N/[CH2:1][CH2:2][NH2:3])[NH:4][OH:5]
product: C=C(C)OC(N=[CH2:1])=[NH:4].[CH2:2]=[NH:3].[OH2:5]
bonds: broken C1-C2, N3-H6, N4-O5; formed O5-H6
barrier: 61.0 ± 2.1 kcal/mol
reaction energy: -1.7 ± 0.8 kcal/mol

reactant: C=C(C)O/C(NO)=[N:1]/[CH2:2][CH2:3]N
product: C=C(C)OC(NO)=[NH:1].N[CH:3]=[CH2:2]
bonds: broken N1-C2, C3-H4; formed N1-H4
barrier: 78.7 ± 0.8 kcal/mol
reaction energy: 10.7 ± 0.8 kcal/mol

reactant: C=[C:1]([CH3:2])[O:3]/C(=N/CCN)NO
product: C=[C:1]=[CH2:2].NCC/N=C(\NO)[OH:3]
bonds: broken C1-O3, C2-H4; formed O3-H4
barrier: 80.3 ± 0.8 kcal/mol
reaction energy: 28.2 ± 0.8 kcal/mol

reactant: CO/[C:1](C)=C(\C)[O:2][CH:3]=S
product: CO[C:1](C)(C(C)=[O:2])[CH:3]=S
bonds: broken O2-C3; formed C1-C3
barrier: 44.7 ± 0.7 kcal/mol
reaction energy: -8.2 ± 0.6 kcal/mol

reactant: CO/C(=C(\C)[O:2][CH:3]=S)[CH3:1]
product: COC(C(C)=[O:2])=[CH2:1].S=[CH2:3]
bonds: broken C1-H4, O2-C3; formed C3-H4
barrier: 57.3 ± 0.6 kcal/mol
reaction energy: 14.7 ± 0.6 kcal/mol

reactant: CO/C(=C(\C)O[CH:2]=S)[CH3:1]
product: COC(/C(C)=[O+]\[CH2:2][S-])=[CH2:1]
bonds: broken C1-H3; formed C2-H3
barrier: 62.4 ± 2.1 kcal/mol
reaction energy: 54.5 ± 2.1 kcal/mol

reactant: CO/[C:1](C)=C(/O[CH:3]=[S:4])[CH3:2]
product: CO[C:1]1(C)C(=[CH2:2])O[CH2:3][S:4]1
bonds: broken C2-H5; formed C1-S4, C3-H5
barrier: 63.5 ± 0.6 kcal/mol
reaction energy: -5.6 ± 0.7 kcal/mol

reactant: CO/C(=C(\C)O[CH:2]=[S:3])[CH3:1]
product: COC1=C(C)O[CH:2]([SH:3])[CH2:1]1
bonds: broken C1-H4; formed C1-C2, S3-H4
barrier: 71.7 ± 0.7 kcal/mol
reaction energy: -6.4 ± 0.6 kcal/mol

reactant: C#CCC[OH+:1][CH2:2][OH:3]
product: C#CCC[OH2+:1].[CH2:2]=[O:3]
bonds: broken O1-C2, O3-H4; formed O1-H4
barrier: 18.8 ± 0.3 kcal/mol
reaction energy: 3.0 ± 0.3 kcal/mol

reactant: OC[OH+][CH2:1]C[C:2]#[CH:3]
product: OC[OH+][CH:1]1C[C:2]1=[CH2:3]
bonds: broken C1-H4; formed C1-C2, C3-H4
barrier: 91.4 ± 0.3 kcal/mol
reaction energy: 10.8 ± 0.3 kcal/mol